Lowest calculated barriers found (gas phase, electronic energies; reactants and products apart; closed-shell steps only; machine-learned potential)

# C=C(CSC)[SiH](C)Cl

| product | reaction energy (kcal/mol) | barrier (kcal/mol) |
|---|---|---|
| C=C(C)[SiH](C)Cl.C=S | +26.7 ± 0.6 | 42.2 ± 0.6 |
| C=C1CSC[Si]1(C)Cl.[H][H] | +10.7 ± 0.6 | 75.3 ± 0.6 |
| CSC[C@]1(C)C[Si@H]1Cl | +23.9 ± 0.6 | 80.5 ± 2.1 |
| C[Si@H](Cl)[C@@H]1CCSC1 | -17.2 ± 0.6 | 86.2 ± 0.6 |

# C=CO.[SiH4]

| product | reaction energy (kcal/mol) | barrier (kcal/mol) |
|---|---|---|
| C=CO[SiH3].[H][H] | -15.4 ± 0.3 | 41.8 ± 0.3 |
| C=C.O[SiH3] | -33.9 ± 0.3 | 54.8 ± 0.4 |
| OCC[SiH3] | -26.3 ± 0.3 | 59.5 ± 0.3 |
| CC(O)[SiH3] | -23.2 ± 0.3 | 59.6 ± 0.3 |

# C=C(PO)B(C)NO

| product | reaction energy (kcal/mol) | barrier (kcal/mol) |
|---|---|---|
| CB(NO)/C(C)=[PH+]/[O-] | -0.6 ± 0.6 | 47.2 ± 0.6 |
| CB(NO)/C(C)=P\O | -7.7 ± 0.6 | 47.6 ± 0.6 |
| C=CP(=[OH+])=[B-](C)NO | +1.0 ± 0.6 | 51.5 ± 2.1 |
| CB1NOCC1PO | -8.3 ± 0.6 | 62.0 ± 0.6 |
| C=C(/N=B/C)PO.O | -14.1 ± 0.6 | 62.5 ± 0.6 |
| C=C(NB(C)O)PO | -70.7 ± 0.6 | 87.9 ± 0.7 |

# C#C/C=C/O.C=CN(C)C

| product | reaction energy (kcal/mol) | barrier (kcal/mol) |
|---|---|---|
| C#C[C@H](C=O)[C@@H](C)N(C)C | -22.8 ± 0.7 | 14.1 ± 0.7 |